Easiest reactions found, calculated (gas phase, no zero-point energy; products apart; machine-learned potential, ±0.7 kcal/mol)

reaction, barrier, reaction energy (kcal/mol)
NC(=O)C1CC=CC(=O)C1>>N=C(O)C1CC=CC(=O)C1  48.3  11.9
NC(=O)C1CC=CC(=O)C1>>O=C1C[C@@H]2C[C@H](C1)C(=O)N2  62.8  -6.5
NC(=O)C1CC=CC(=O)C1>>N/C(O)=C1/CC=CC(=O)C1  70.0  23.2
NC(=O)C1CC=CC(=O)C1>>N=C1O[C@@H]2CC(=O)C[C@H]1C2  71.0  8.3
NC(=O)C1CC=CC(=O)C1>>O=C1N[C@@H]2CC[C@H]1CC2=O  79.7  -5.0
NC(=O)C1CC=CC(=O)C1>>N=C=O.O=C1C=CCCC1  86.7  16.7
CC(=O)C1CC=CC(=O)C1>>C[C@@]1(O)[C@@H]2C=C[C@H]1C(=O)C2  51.9  11.3
CC(=O)C1CC=CC(=O)C1>>C=C(O)C1CC=CC(=O)C1  69.0  10.6
CC(=O)C1CC=CC(=O)C1>>C[C@@H]1O[C@H]2C=C[C@@H]1CC2=O  70.3  14.0
CC(=O)C1CC=CC(=O)C1>>CC(=O)C1C=CC=C(O)C1  86.6  10.6